Easiest reactions found, calculated (electronic energies, gas phase; relative to separate molecules; products apart, ions in contact; closed-shell steps only; machine-learned potential)

**CP1C=CC1F.C[C-]1[S+]2OC12C**
  C=C1SO[C@@]1(C)[C@H]1C[C@H](F)P1C   barrier 147 ± 4 kJ/mol, ΔE = -104 ± 4 kJ/mol


**C/C(F)=C\C(N)Br**
  C/C(F)=C\C=[NH2+].[Br-]   barrier 79 ± 2 kJ/mol, ΔE = 26 ± 2 kJ/mol  (dissociation)
  Br.C=C(F)/C=C/N   barrier 96 ± 2 kJ/mol, ΔE = 73 ± 2 kJ/mol  (loss of hydrogen bromide)
  C=C(F)/C=C/Br.N   barrier 242 ± 2 kJ/mol, ΔE = 84 ± 2 kJ/mol  (loss of ammonia)
  C=C=CC(N)Br.F   barrier 316 ± 2 kJ/mol, ΔE = 114 ± 2 kJ/mol  (loss of hydrogen fluoride)


**S=CC1C=C1C1=CC1=S**
  S=C=CC#C/C=C/C=S   barrier 71 ± 3 kJ/mol, ΔE = -174 ± 3 kJ/mol
  C1=C2C3=C4SS[C@@H]([C@@H]43)[C@@H]12   barrier 220 ± 3 kJ/mol, ΔE = 90 ± 3 kJ/mol


**CC(=N)C(=O)[SiH2]O**
  C[C]N[SiH2]O.[C-]#[O+]   barrier 134 ± 2 kJ/mol, ΔE = 97 ± 2 kJ/mol  (loss of carbon monoxide)
  CC(=C=O)N[SiH2]O   barrier 158 ± 9 kJ/mol, ΔE = -21 ± 2 kJ/mol  ([1,3] shift of a group)
  CC1=NC1(O)[SiH2]O   barrier 251 ± 9 kJ/mol, ΔE = 110 ± 2 kJ/mol
  C=C1NC1(O)[SiH2]O   barrier 289 ± 9 kJ/mol, ΔE = 151 ± 2 kJ/mol
  C[C@@H]1N[Si@H](O)C1=O   barrier 290 ± 2 kJ/mol, ΔE = -67 ± 2 kJ/mol
  C=C(N)C(=O)[SiH2]O   barrier 300 ± 2 kJ/mol, ΔE = 3 ± 2 kJ/mol  ([1,3] hydrogen shift)
  C.N#CC(=O)[SiH2]O   barrier 421 ± 2 kJ/mol, ΔE = 65 ± 2 kJ/mol  (loss of methane)


**C[C@@H]1C[C@@H]2PSN2C1**
  CC1CC=[N+](P[S-])C1   barrier 152 ± 9 kJ/mol, ΔE = -74 ± 2 kJ/mol
  CC1CC2[P-]S[NH+]2C1   barrier 198 ± 2 kJ/mol, ΔE = 120 ± 2 kJ/mol  (hydrogen shift)


**CO/C(=N\[SiH3])C(C)F**
  CC(F)C#N.CO[SiH3]   barrier 161 ± 2 kJ/mol, ΔE = 6 ± 2 kJ/mol
  CO/C(N[SiH3])=C(/C)F   barrier 290 ± 2 kJ/mol, ΔE = 44 ± 2 kJ/mol  ([1,3] hydrogen shift)
  C.CC(F)C(=O)N=[SiH2]   barrier 311 ± 2 kJ/mol, ΔE = 60 ± 2 kJ/mol  (loss of methane)


**CC[Si](C)(C)Cl**
  CC=[Si](C)C.Cl   barrier 330 ± 2 kJ/mol, ΔE = 335 ± 2 kJ/mol  (loss of hydrogen chloride)
  C=[Si](C)CC.Cl   barrier 331 ± 2 kJ/mol, ΔE = 338 ± 2 kJ/mol  (loss of hydrogen chloride)
  C=C.C[SiH](C)Cl   barrier 363 ± 2 kJ/mol, ΔE = 147 ± 2 kJ/mol  (loss of ethylene)
  CC(Cl)[SiH](C)C   barrier 378 ± 2 kJ/mol, ΔE = 172 ± 2 kJ/mol
  C.C=[Si](Cl)CC   barrier 395 ± 2 kJ/mol, ΔE = 235 ± 2 kJ/mol  (loss of methane)
  C=[Si](C)Cl.CC   barrier 397 ± 2 kJ/mol, ΔE = 235 ± 2 kJ/mol  (loss of ethane)
  C.C/C=[Si](/C)Cl   barrier 399 ± 2 kJ/mol, ΔE = 230 ± 2 kJ/mol  (loss of methane)
  CC[SiH](C)CCl   barrier 415 ± 2 kJ/mol, ΔE = 189 ± 2 kJ/mol


**N=NC(N)CC=O**
  NC1=NNC(O)C1   barrier 167 ± 2 kJ/mol, ΔE = -97 ± 2 kJ/mol
  C=CO.N=CN=N   barrier 183 ± 2 kJ/mol, ΔE = 115 ± 2 kJ/mol
  C=CON/N=C\N   barrier 201 ± 2 kJ/mol, ΔE = 143 ± 2 kJ/mol  ([3,3] sigmatropic shift)
  NN1NC1CC=O   barrier 247 ± 9 kJ/mol, ΔE = 120 ± 2 kJ/mol
  N/N=C(/N)CC=O   barrier 266 ± 2 kJ/mol, ΔE = -51 ± 2 kJ/mol  ([1,3] hydrogen shift)
  N=NC(N)/C=C/O   barrier 285 ± 2 kJ/mol, ΔE = 30 ± 2 kJ/mol  ([1,3] hydrogen shift)


**CCSC(O)F**
  CCSC=O.F   barrier 149 ± 2 kJ/mol, ΔE = 1 ± 2 kJ/mol  (loss of hydrogen fluoride)
  CCS.O=CF   barrier 187 ± 2 kJ/mol, ΔE = 22 ± 2 kJ/mol
  C=C.OC(F)S   barrier 316 ± 2 kJ/mol, ΔE = 108 ± 2 kJ/mol  (loss of ethylene)
  CCO.FC=S   barrier 337 ± 2 kJ/mol, ΔE = 111 ± 2 kJ/mol  (loss of ethanol)
  CCSC(=O)F.[H][H]   barrier 359 ± 2 kJ/mol, ΔE = 41 ± 2 kJ/mol  (loss of hydrogen)


**OC/C=C/NO.OC1C/C1=C/Cl**
  OC[C@@H](/C=N\O)[C@@]1(CCl)C[C@@H]1O   barrier 124 ± 4 kJ/mol, ΔE = -207 ± 4 kJ/mol  (addition)
  OCC[C@@H](NO)[C@@H](Cl)C1=C[C@H]1O   barrier 172 ± 4 kJ/mol, ΔE = -67 ± 4 kJ/mol  (addition)


**CC(=O)/C(C=O)=N/N**
  CC(=O)/C(=C/O)N=N   barrier 44 ± 2 kJ/mol, ΔE = 36 ± 2 kJ/mol  ([1,5] hydrogen shift)
  C=C(O)/C(C=O)=N/N   barrier 287 ± 2 kJ/mol, ΔE = 65 ± 2 kJ/mol  ([1,3] hydrogen shift)
  C=C=O.NN=C=CO   barrier 325 ± 3 kJ/mol, ΔE = 265 ± 2 kJ/mol  (loss of ketene)


**C=C(F)SC(=O)CC=O**
  CC(F)=S.O=C=CC=O   barrier 195 ± 3 kJ/mol, ΔE = 50 ± 3 kJ/mol
  C=C(F)S.O=C=CC=O   barrier 242 ± 3 kJ/mol, ΔE = 102 ± 3 kJ/mol
  C=C(F)S/C(O)=C/C=O   barrier 256 ± 3 kJ/mol, ΔE = 8 ± 3 kJ/mol  ([1,3] hydrogen shift)
  C=C(F)SC(=O)/C=C/O   barrier 256 ± 3 kJ/mol, ΔE = 9 ± 3 kJ/mol  ([1,3] hydrogen shift)
  C#CF.O=CCC(O)=S   barrier 287 ± 3 kJ/mol, ΔE = 225 ± 3 kJ/mol
  C#CSC(=O)CC=O.F   barrier 328 ± 3 kJ/mol, ΔE = 110 ± 3 kJ/mol  (loss of hydrogen fluoride)